Addition, calculated (electronic energies, gas phase; relative to separate molecules; closed-shell steps only; from a machine-learned potential)

(barrier, reaction energy; kcal/mol)
CBC.CN(C)/C=C/C(=O)O → CB(C)C(CN(C)C)C(=O)O: 1.0 ± 0.8, -22.1 ± 0.8
CC(C)C=C=O.CS → CSC(=O)CC(C)C: 30.6 ± 0.6, -36.9 ± 0.6
C=[N+](C)[O-].CC(=O)C=C=O → C=C(C=C=O)OCN(C)O: 31.9 ± 0.7, 1.5 ± 0.7
C#C/C=C\N(C)C.P → C=C=CC(P)N(C)C: 33.8 ± 2.1, -16.4 ± 0.6
O=C=CC(F)F.c1cc[nH]c1 → O/C(=C\C(F)F)n1cccc1: 36.7 ± 0.8, -15.8 ± 0.8
C=CC/C=C/N(C)C.F → CC(F)C/C=C/N(C)C: 42.9 ± 0.6, -17.9 ± 0.6
C=P.Nc1ccc(C=C=O)cc1 → C=PC1CC(C=C=O)=CC=C1N: 43.4 ± 0.8, 3.4 ± 0.8
C=CC(=C)C.CC(C)C=C=O → C=C(C)C(C)OC#CC(C)C: 44.6 ± 0.5, 14.2 ± 0.5
COCC=C=O.Oc1ccccc1 → COCC#COC1(O)C=CC=CC1: 61.6 ± 0.6, 45.2 ± 0.5
CP(C)C.C[Si](C)(C)C=C=O → CP(C)C/C(O)=C/[Si](C)(C)C: 76.6 ± 0.8, -10.7 ± 0.8